Loss of methane, calculated (electronic energies, gas phase; products apart; closed-shell steps only)

(barrier, reaction energy; kcal/mol)
CCC1=C(C)COC1(C)C>>C.CCC1=C=COC1(C)C  120.7 ± 2.0  67.6 ± 0.4
CCCN1CCC(C)(O)C1>>C.CCCN1CCC(=O)C1  92.5 ± 0.8  9.4 ± 0.7
CSCCC(C)C=C=N>>C.CSCC/C=C\C#N  82.2 ± 0.6  -7.0 ± 0.6
CCO/C(C)=C\C(C)O>>C.CCO/C(C)=C\C=O  87.8 ± 0.4  7.0 ± 0.4
CC(C)(C)C=C=CBr>>C.CC(C)=C=C=CBr  115.4 ± 0.6  25.9 ± 0.6
C/C(S)=N\C(C)C>>C.CC(C)N=C=S  78.8 ± 0.5  -0.3 ± 0.5
CCC[SiH2]C(C)(N)CO>>C.CCC[SiH2]C(=N)CO  82.1 ± 2.1  12.8 ± 0.6
C[BH-]1C(CN)C(C)[O+]1C>>C.CB1O[C@H](C)[C@H]1CN  81.7 ± 0.6  -32.5 ± 0.6
CS[C@](C)(O)[C@H](F)[SiH3]>>C.CSC(=O)C(F)[SiH3]  88.3 ± 0.6  2.0 ± 0.6
CC(=N)C(=O)C(F)CN>>C.N#CC(=O)C(F)CN  101.8 ± 0.7  12.9 ± 0.6
C=C(C)C(C)(O)NCC>>C.C=C(C)/C(O)=N/CC  96.9 ± 0.6  5.2 ± 0.6
C[SiH2]C1[NH+]=CO[BH-]1C>>C.C[SiH2]C1BOC=N1  63.4 ± 0.6  -0.5 ± 0.6
C/C=C(\CC)C(N)CC>>C.C=CC(=C)C(N)CC  81.8 ± 0.6  18.5 ± 0.6
C=C(C(O)CC)P(C)O>>C.C=C(P=O)C(O)CC  69.9 ± 0.6  14.4 ± 0.6
C#CC(C)(O)N(Cl)[SiH2]C>>C.C#CC(=O)N(Cl)[SiH2]C  80.4 ± 0.6  -2.0 ± 0.6